Easiest reactions found, calculated (gas phase, no zero-point energy; products apart; machine-learned potential, ±0.4 kcal/mol)

From C=COC/C=C\C(C)=O

| product | barrier (kcal/mol) | reaction energy (kcal/mol) |
|---|---|---|
| C=CO/C=C/C=C(/C)O | 32.8 | +6.5 |
| CC1=C[C@@H]2CO[C@@H](C2)O1 | 34.3 | -22.1 |
| C=C=O.C=CCC(C)=O | 55.4 | +7.2 |
| C=C=CC(C)=O.CC=O | 58.1 | +15.6 |
| C=COC/C=C\C(=C)O | 70.3 | +14.0 |